Computed reactions, easiest found (electronic energies, gas phase; relative to separate molecules; from a machine-learned potential)

C=C/C(=C/C)C[SiH3]

| product | barrier (kJ/mol) | reaction energy (kJ/mol) |
|---|---|---|
| C=CC1(CC)C[SiH2]1 | 226 ± 2 | 57 ± 2 |

NCC1=CCS1.NOC(N)=C=S

| product | barrier (kJ/mol) | reaction energy (kJ/mol) |
|---|---|---|
| NO/C(N)=C(\[S-])[NH2+]CC1=CCS1 | -1 ± 4 | -90 ± 4 |

NC#CO.OC1(S)CN1

| product | barrier (kJ/mol) | reaction energy (kJ/mol) |
|---|---|---|
| N[C][C@H](O)N1C[C@]1(O)S | 174 ± 3 | -84 ± 3 |

C#CN=C=C=S

| product | barrier (kJ/mol) | reaction energy (kJ/mol) |
|---|---|---|
| C1=CSC#CN=1 | 185 ± 9 | 140 ± 9 |
| [S-]C1=C=[N+]=C=C1 | 240 ± 9 | 114 ± 9 |
| S=C=C1C=C=N1 | 295 ± 9 | 282 ± 9 |